Calculated start, saddle point and product (gas phase, electronic energies; from a machine-learned potential, ±0.6 kcal/mol)

NC#CC1=NC(=O)C1 → C=C(C#CN)N=C=O (ring opening)

Start (Å)
N -2.423 1.035 -1.935
C -1.470 0.511 -1.171
C -0.568 0.015 -0.528
C 0.477 -0.493 0.248
N 0.971 -1.708 0.277
C 1.912 -1.277 1.284
O 2.771 -1.866 1.859
C 1.361 0.166 1.283
H -3.054 0.397 -2.386
H -2.835 1.901 -1.633
H 0.872 0.489 2.199
H 2.041 0.933 0.919

Saddle point (Å), 25.3 kcal/mol above the start
N -1.991 1.002 -2.299
C -1.252 0.522 -1.305
C -0.538 0.080 -0.428
C 0.291 -0.392 0.597
N 0.555 -1.725 0.756
C 1.747 -1.519 1.298
O 2.821 -1.939 1.500
C 1.071 0.362 1.506
H -2.447 0.339 -2.899
H -2.493 1.856 -2.138
H 0.893 0.147 2.551
H 1.394 1.370 1.278

Product (Å), -11.3 kcal/mol from the start
N -1.957 0.890 -2.376
C -1.158 0.541 -1.344
C -0.388 0.261 -0.458
C 0.505 -0.080 0.601
N 0.915 -1.425 0.588
C 1.687 -2.074 1.251
O 2.401 -2.807 1.812
C 0.913 0.795 1.532
H -2.365 0.108 -2.863
H -2.647 1.587 -2.145
H 1.576 0.492 2.328
H 0.571 1.816 1.492

Changing bonds at start, saddle and product (Å; atoms numbered as listed): C6–C8 1.54, 2.01, 2.98